Calculated reactions, lowest barriers found (electronic energies, gas phase; reactants and products apart; closed-shell steps only; from a machine-learned potential)

N[C@H]1CCN2CC[C@H]1N2
→ C1=CC2CCN(C1)N2.N: activation energy 79.4 ± 0.6 kcal/mol, energy change +17.7 ± 0.6 kcal/mol  (loss of ammonia)
→ CCN1CCC(C=N)N1: activation energy 101.5 ± 0.6 kcal/mol, energy change +13.9 ± 0.6 kcal/mol

NN.O=C=CF
→ NN.OC#CF: activation energy 37.2 ± 0.4 kcal/mol, energy change +35.4 ± 0.4 kcal/mol  (hydrogen shift, carried by another molecule)

C=C=O.C=P(C)(C)C
→ C=C1CP(C)(C)(C)O1: activation energy -0.2 ± 0.6 kcal/mol, energy change -34.1 ± 0.6 kcal/mol  ([2+2] cycloaddition)
→ C=P(C)(C)CC(C)=O: activation energy 62.2 ± 0.6 kcal/mol, energy change -29.1 ± 0.6 kcal/mol  (addition)

C[C@H]1O[C@@]12CC=NS2
→ CC(O)c1ccns1: activation energy 42.8 ± 0.6 kcal/mol, energy change -31.7 ± 0.6 kcal/mol
→ CC1SN=CCC1=O: activation energy 45.2 ± 0.6 kcal/mol, energy change -21.5 ± 0.6 kcal/mol
→ C=CC1(O)CC=NS1: activation energy 62.7 ± 0.6 kcal/mol, energy change -8.1 ± 0.6 kcal/mol
→ C#N.C=C(S)C(C)=O: activation energy 66.5 ± 0.8 kcal/mol, energy change -4.4 ± 0.6 kcal/mol  (loss of hydrogen cyanide)

CN(C)/C=C/C(N)=O.N
→ CN(C)CC(N)C(N)=O: activation energy 80.7 ± 0.6 kcal/mol, energy change -8.2 ± 0.6 kcal/mol  (addition)

C=C(F)SN(C)SOC
→ C=NSOC.CC(F)=S: activation energy 39.8 ± 0.6 kcal/mol, energy change +2.1 ± 0.6 kcal/mol
→ CN=S.COCC(F)=S: activation energy 51.8 ± 0.6 kcal/mol, energy change +18.2 ± 2.1 kcal/mol

C#CC=C=O.P
→ C#C/C=C(\O)P: activation energy 35.2 ± 0.4 kcal/mol, energy change -22.1 ± 0.4 kcal/mol  (addition)
→ C#CCC(=O)P: activation energy 44.1 ± 0.4 kcal/mol, energy change -24.8 ± 0.4 kcal/mol  (addition)
→ O=CC=C=CP: activation energy 47.1 ± 0.5 kcal/mol, energy change -28.6 ± 0.4 kcal/mol  (addition)

C=C(OC)SC#N
→ COC(=S)CC#N: activation energy 56.9 ± 0.5 kcal/mol, energy change -19.1 ± 0.5 kcal/mol  ([1,3] shift of a group)
→ C#COC.N=C=S: activation energy 57.1 ± 0.5 kcal/mol, energy change +38.4 ± 0.5 kcal/mol
→ CCC(=O)SC#N: activation energy 70.1 ± 0.5 kcal/mol, energy change -27.6 ± 0.5 kcal/mol  ([1,3] shift of a group)
→ COc1c[nH+][c-]s1: activation energy 82.4 ± 0.5 kcal/mol, energy change +11.0 ± 0.5 kcal/mol

C=COC.O=C=Cc1ccco1
→ CO[C@H]1CC(=O)C=C2OC=C[C@H]21: activation energy 20.6 ± 0.5 kcal/mol, energy change -33.1 ± 0.5 kcal/mol  ([4+2] cycloaddition)
→ CO[C@H]1C[C@@H]2C=COC2=CC1=O: activation energy 31.0 ± 0.5 kcal/mol, energy change -32.8 ± 0.5 kcal/mol  ([4+2] cycloaddition)
→ CO/C=C\C1(C=C=O)C=CCO1: activation energy 70.0 ± 0.6 kcal/mol, energy change +0.6 ± 0.5 kcal/mol  (addition)

C=CCC=C=O.CCO
→ C=CC/C=C(/O)OCC: activation energy 30.4 ± 0.4 kcal/mol, energy change -13.7 ± 0.4 kcal/mol  (addition)
→ C=CCCC(=O)OCC: activation energy 35.2 ± 0.4 kcal/mol, energy change -42.5 ± 0.4 kcal/mol  (addition)
→ CCOC1CCC(=O)C1: activation energy 39.1 ± 0.4 kcal/mol, energy change -41.6 ± 0.4 kcal/mol
→ CCOCCCC=C=O: activation energy 55.1 ± 0.4 kcal/mol, energy change -17.2 ± 0.4 kcal/mol  (addition)

CN(C)/C=C/c1cccs1.c1c[nH]cn1
→ CN(C)[C@H]1[C@H](c2cccs2)[C@@H]2N=C[C@H]1N2: activation energy 36.9 ± 1.1 kcal/mol, energy change +4.0 ± 1.1 kcal/mol  ([4+2] cycloaddition)

C=CC(=C)C.O=C=Cc1ccc(Cl)cc1
→ C=C[C@]1(C)C[C@H]2C=C(Cl)C=CC2=CC1=O: activation energy 35.2 ± 1.1 kcal/mol, energy change -18.9 ± 1.1 kcal/mol  ([4+2] cycloaddition)